Calculated start, saddle point and product (gas phase, no zero-point energy; ±3 kJ/mol)

C=C=CC1CCC1.C[S-] → [CH2-]/C(=C\C1CCC1)SC (addition)

Reactant (Å):
C 1.45 0.22 -0.71
C 0.78 -0.70 -1.37
C 0.05 -1.58 -2.00
C 1.11 0.64 0.68
C -0.08 -0.02 1.40
C 0.72 0.07 2.72
C 2.00 0.19 1.87
H 2.28 0.72 -1.20
H 0.32 -2.63 -1.95
H -0.85 -1.31 -2.57
H 1.00 1.72 0.72
H -1.05 0.47 1.34
H -0.20 -1.05 1.07
H 0.65 -0.76 3.42
H 0.51 0.99 3.25
H 2.79 0.86 2.21
H 2.43 -0.80 1.66
C -2.72 0.68 -2.00
S -3.07 -0.60 -3.25
H -2.39 1.61 -2.47
H -1.93 0.37 -1.31
H -3.61 0.91 -1.41

Transition state (Å), 48 kJ/mol above it:
C 0.69 0.12 -0.77
C -0.07 -0.76 -1.44
C -0.47 -2.03 -1.54
C 0.60 0.35 0.70
C -0.42 -0.43 1.56
C 0.60 -0.42 2.72
C 1.71 -0.18 1.66
H 1.30 0.82 -1.34
H 0.18 -2.82 -1.16
H -1.39 -2.30 -2.03
H 0.47 1.42 0.92
H -1.40 0.02 1.72
H -0.55 -1.43 1.15
H 0.68 -1.31 3.35
H 0.47 0.45 3.36
H 2.53 0.48 1.92
H 2.10 -1.12 1.28
C -1.38 1.94 -2.34
S -1.35 0.34 -3.17
H -1.00 2.74 -2.98
H -0.72 1.88 -1.46
H -2.38 2.22 -2.00

Product (Å), at -9 kJ/mol:
C 0.44 0.71 -0.52
C 0.02 -0.27 -1.41
C -0.20 -1.64 -1.26
C 0.63 0.49 0.94
C -0.49 -0.15 1.81
C 0.59 -0.83 2.67
C 1.59 -0.60 1.52
H 0.70 1.68 -0.92
H 0.05 -2.16 -0.35
H -0.65 -2.20 -2.07
H 0.91 1.45 1.41
H -1.19 0.53 2.31
H -1.05 -0.87 1.22
H 0.42 -1.85 3.00
H 0.85 -0.22 3.54
H 2.61 -0.29 1.77
H 1.64 -1.46 0.84
C -1.42 1.64 -2.85
S -0.25 0.28 -3.10
H -1.74 1.97 -3.84
H -0.96 2.47 -2.33
H -2.28 1.29 -2.29

Changing bonds at start, saddle and product (Å; atoms numbered as listed): C2–S19 4.28, 2.42, 1.80